Isomers by computed energy, kcal/mol (gas phase, electronic energies; best shapes found; from a machine-learned potential, ±0.6 kcal/mol)

| isomer | energy |
|---|---|
| SC1(S)CCNO1 | 0 |
| ONCCC(=S)S | 1 |
| ONCC=C(S)S | 11 |

| isomer | energy |
|---|---|
| NC(=O)/C(CO)=C(/O)CC[SiH3] | 0 |
| N=C(O)/C(CO)=C(/O)CC[SiH3] | 13 |
| C=C(O)/C(CO)=C(/N)OC[SiH3] | 39 |

| isomer | energy |
|---|---|
| C/N=C/[SiH2]NC | 0 |
| CN/C=[N+](/C)[SiH2-] | 24 |
| CNC1[SiH2]N1C | 28 |
| C[NH2+]C1[SiH-]N1C | 55 |

| isomer | energy |
|---|---|
| ClC1=COC=CC1 | 0 |
| C=C/C=C(/Cl)C=O | 4 |
| O=CC1(Cl)C=CC1 | 16 |
| Cl[C@]12C=C[C@H]1OC2 | 37 |
| O[C@H]1[C@H]2C=C[C@@]12Cl | 45 |

| isomer | energy |
|---|---|
| C[C@H](C(=O)F)[C@@](C)(S)Br | 0 |
| C[C@@H]1[C@](O)(F)S[C@@]1(C)Br | 12 |
| C[C-]([SH+]Br)C(C)C(=O)F | 27 |

| isomer | energy |
|---|---|
| CNCSCC(C)(C)C=O | 0 |
| C=C(O)C(C)CSCNC | 6 |
| C=C(CCO)CSCNC | 14 |
| CNCSC[C@]1(C)C[C@@H]1O | 17 |

| isomer | energy |
|---|---|
| CO/C(C)=C/C(C)N | 0 |
| C=C(CN)C(C)OC | 6 |
| CO[C@H](C)[C@H]1C[C@H]1N | 11 |

| isomer | energy |
|---|---|
| C=CC1=NC(CCC)SC1 | 0 |
| C=CC(=C/S)/N=C/CCC | 21 |
| C=CC1(/N=C/CCC)CS1 | 23 |
| C=CC(C=S)/N=C/CCC | 29 |
| C=C[C-]1CSC(CCC)=[NH+]1 | 33 |
| C=C=C=NC(CCC)SC | 48 |

| isomer | energy |
|---|---|
| C=C/C(=C/C)SC=C=O | 0 |
| C=C/C(=C\C)SC=C=O | 1 |
| C#COC(C)C(=S)C=C | 37 |

| isomer | energy |
|---|---|
| C/C=C(\CBr)C/N=C/C | 0 |
| C/C=N\C/C(=C\C)CBr | 4 |
| C=NC/C(=C\CC)CBr | 6 |
| C=C/C(=C\Br)CNCC | 10 |
| C=CC1(CBr)CN1CC | 19 |
| C=C[C-](CBr)[N+](=C)CC | 31 |
| C=[C-]C1(CBr)C[NH+]1CC | 85 |